Calculated reaction energies (electronic energies, gas phase; products apart; closed-shell steps only)

Reactions of CN(C)c1c[nH]c2ccccc12
  [CH2-][NH+](C)c1c[nH]c2ccccc12   ΔE = 263 ± 4 kJ/mol


Reactions of COCC/C=C\O
  COCCCC=O   ΔE = -40 ± 1 kJ/mol
  C=C/C=C\O.CO   ΔE = 51 ± 1 kJ/mol
  C=CC=O.COC   ΔE = 65 ± 1 kJ/mol
  CO[C@@H]1C[C@H]1CO   ΔE = 39 ± 1 kJ/mol
  COC(C)/C=C\O   ΔE = -23 ± 1 kJ/mol